Calculated reactions (electronic energies, gas phase; closed-shell steps only)

product, barrier (kJ/mol)

Reactions of CN1N[C@@H](Cl)[C@]1(O)Br
Br.CN1NC(Cl)C1=O	43 ± 3  (loss of hydrogen bromide)
CNNC(Cl)C(=O)Br	140 ± 2
CN1N=CC1(O)Br.Cl	154 ± 3  (loss of hydrogen chloride)
C=N[C@@](O)(Br)[C@@H](N)Cl	323 ± 2


Reactions of C=C1CC1CSN
C=C1CC1C=S.N	243 ± 2  (loss of ammonia)
C=C1CC1=C.NS	276 ± 2
C#CC(C)CSN	342 ± 9


Reactions of CC1=NC(Br)OC1
Br.Cc1cocn1	110 ± 2  (loss of hydrogen bromide)
CC1(Br)COC=N1	127 ± 2  ([1,3] shift of a group)
C=C1COC(Br)N1	317 ± 2  ([1,3] hydrogen shift)


Reactions of C[SiH2][C@@H](Br)[C@@H]1C(=S)[C@H]1C
C[SiH2][C@@H](Br)/C=C1\S[C@H]1C	94 ± 9  ([1,3] shift of a group)
C/C=C1\S[C@H]1[C@H](Br)[SiH2]C	101 ± 3  ([1,3] shift of a group)
C[C@@H]1C(=S)[C@H]1[C@@H](C)[SiH2]Br	210 ± 3
C[SiH2]C(Br)/C=C(/C)C=S	254 ± 3


Reactions of OC1=CC(S)C(F)=CC1
Oc1ccc(F)cc1.S	173 ± 3  (loss of hydrogen sulfide)
O=C1C=CC(F)=CC1.S	238 ± 3  (loss of hydrogen sulfide)
O=C1CC=C(F)C(S)C1	261 ± 3  ([1,3] hydrogen shift)
F.OC1=CC(S)=C=CC1	391 ± 3  (loss of hydrogen fluoride)


Reactions of C#CCC(=O)N(O)CO
C#CC/C(O)=N/O.C=O	191 ± 3  (loss of formaldehyde)
C#CCC(=O)[NH+]([O-])CO	235 ± 3  ([1,2] hydrogen shift)
C#C/C=C(/O)N(O)CO	254 ± 3  ([1,3] hydrogen shift)
C#CCC1(O)OCN1O	270 ± 3
C#CCC(=O)/N=C\O.O	301 ± 3  (loss of water)
O=C1CC=COCN1O	323 ± 3


Reactions of CC(C)CCNO
CC(C)CC=N.O	254 ± 2  (loss of water)
CC(C)CNCO	359 ± 2


Reactions of [C-]#[N+][SiH3-]CO[N+](=O)[O-]
C=O.[C-]#[N+][SiH3-]ON=O	82 ± 3  (loss of formaldehyde)


Reactions of CO/C(=C\C=[O+]/C)OC(C)=O
C/[O+]=C\C=C/OC(C)=O.C=O	325 ± 2  (loss of formaldehyde)


Reactions of C[C@@H]1N[C@H]1C(=O)OCN
C=N.C[C@@H]1N[C@H]1C(=O)O	117 ± 3
C=CC(N)C(=O)OCN	321 ± 3
C[C@H]1[C@H]2C(=O)N21.NCO	355 ± 3


Reactions of CC[C@@H](C)[C@@]1(C)CO1
C=C(CO)C(C)CC	250 ± 1
CC/C(C)=C(/C)CO	279 ± 1


Reactions of BC1CB(C)C(F)=NO1
B.CB1C=CON=C1F	82 ± 3
CB1C[C@@H]2BN(O2)[C@H]1F	97 ± 3
CB1C(F)=N[OH+][C@@H]2[BH2-][C@H]12	211 ± 3